Isomers, calculated energies in kcal/mol (gas phase, electronic energies; best shapes found; ±0.6 kcal/mol)

| isomer | energy |
|---|---|
| COC1(N)CC=NN1 | 0.0 |
| COC(=N)C/C=N\N | 5.4 |
| COC1(N)C=C[N-][NH2+]1 | 31.6 |
| COC1(N)C[C]NN1 | 39.1 |

---

| isomer | energy |
|---|---|
| CO[C@H]1C=CS[C@H]1C | 0.0 |
| CC/C(=C\C=S)OC | 5.0 |
| C/C=C(/CC=S)OC | 16.3 |
| C=CC(CC=S)OC | 20.2 |
| C=CC(/C=C\S)OC | 21.1 |